Calculated reactions (gas phase, no zero-point energy; products apart; machine-learned potential)

[PH2:1][S:2][CH2:3][SH:4] → [CH2:3]=[S:4].[PH3:1]=[S:2] (fragmentation): broken S2–C3, S4–H5; formed P1–H5; barrier 30.8 ± 0.3 kcal/mol, reaction energy 27.7 ± 0.3 kcal/mol

P[S:1][CH2:2][SH:3] → P[SH:1].[CH2:2]=[S:3] (fragmentation): broken S1–C2, S3–H4; formed S1–H4; barrier 45.7 ± 0.3 kcal/mol, reaction energy 24.6 ± 0.3 kcal/mol

C([S:2][PH2:1])[SH:3] → C([S-:2])[SH+:3][PH2:1] ([1,3] shift of a group): broken P1–S2; formed P1–S3; barrier 47.2 ± 0.3 kcal/mol, reaction energy 42.0 ± 0.3 kcal/mol

S[CH2:3][S:2][PH2:1] → S[CH3:3].[PH:1]=[S:2] (loss of methanethiol): broken P1–H4, S2–C3; formed C3–H4; barrier 56.2 ± 2.0 kcal/mol, reaction energy 15.3 ± 0.3 kcal/mol

[PH2:1][S:2][CH2:3][SH:4] → [PH2:1][CH2:3][S:2][SH:4] (rearrangement): broken P1–S2, C3–S4; formed P1–C3, S2–S4; barrier 71.8 ± 0.3 kcal/mol, reaction energy 3.0 ± 0.3 kcal/mol